Lowest calculated barriers found (electronic energies, gas phase; products apart; closed-shell steps only; machine-learned potential)

reaction, reaction energy, barrier (kcal/mol)
CCC(C)(S)CSC>>CCC(C)(CS)SC,0.5 ± 0.6,58.5 ± 0.6
CCC(C)(S)CSC>>CC/C(C)=C\SC.S,18.1 ± 0.6,62.1 ± 0.6
CCC(C)(S)CSC>>C=C(CC)CSC.S,19.6 ± 0.6,63.2 ± 0.6
CCC(C)(S)CSC>>C/C=C(\C)CSC.S,20.0 ± 0.6,68.8 ± 0.6
CCC(C)(S)CSC>>CCCC(C)=S.CS,18.4 ± 0.6,72.8 ± 0.6
CCC(C)(S)CSC>>CCC(C)=S.CSC,18.6 ± 0.6,78.2 ± 2.1
CCC(C)(S)CSC>>CC.CSCC(C)=S,17.2 ± 0.6,78.9 ± 0.6
CCC(C)(S)CSC>>CCC(S)(CC)SC,0.3 ± 0.6,94.9 ± 0.6